Calculated start, saddle point and product (gas phase, no zero-point energy; ±3 kJ/mol)

C=C(/C=C/CC)PCC → CCPC1=CC(CC)C1 (ring closure (ring of 4))

Start (Å)
C -0.6 -0.9 2.3
C 0.2 -0.6 1.3
C -0.3 -0.6 -0.1
C -1.1 -1.5 -0.6
C -1.7 -1.6 -2.0
C -1.3 -0.4 -2.9
P 2.0 -0.3 1.4
C 2.1 1.4 0.7
C 1.2 2.5 1.3
H -1.6 -1.1 2.2
H -0.2 -0.9 3.3
H 0.0 0.2 -0.8
H -1.4 -2.4 0.1
H -1.4 -2.5 -2.5
H -2.8 -1.6 -1.9
H -0.2 -0.4 -3.0
H -1.6 0.5 -2.5
H -1.7 -0.5 -3.9
H 2.0 0.1 2.8
H 3.2 1.7 0.9
H 2.1 1.3 -0.3
H 1.3 2.6 2.4
H 0.1 2.2 1.1
H 1.3 3.4 0.8

Saddle point (Å), 173 kJ/mol above the start
C -0.6 -1.3 1.6
C 0.4 -0.5 1.0
C 0.1 -0.4 -0.3
C -0.7 -1.6 -0.5
C -1.9 -1.6 -1.4
C -1.9 -0.5 -2.5
P 2.0 -0.0 1.8
C 2.4 1.5 0.9
C 1.4 2.6 1.0
H -1.6 -1.0 1.5
H -0.4 -2.0 2.4
H 0.4 0.3 -1.0
H -0.3 -2.5 -0.3
H -2.1 -2.5 -1.9
H -2.8 -1.4 -0.8
H -1.0 -0.7 -3.2
H -1.8 0.5 -2.1
H -2.8 -0.5 -3.2
H 1.4 0.6 3.0
H 3.4 1.8 1.3
H 2.6 1.2 -0.1
H 1.4 2.9 2.1
H 0.4 2.3 0.7
H 1.7 3.5 0.5

Product (Å), 26 kJ/mol from the start
C -0.3 -1.7 0.9
C 0.7 -0.6 0.8
C 0.5 -0.4 -0.5
C -0.5 -1.5 -0.6
C -1.9 -1.1 -1.0
C -2.0 -0.7 -2.5
P 1.9 0.1 2.0
C 2.3 1.7 1.3
C 1.1 2.7 1.1
H -1.1 -1.6 1.5
H 0.2 -2.7 1.2
H 0.9 0.3 -1.2
H -0.2 -2.4 -1.2
H -2.6 -2.0 -0.8
H -2.2 -0.3 -0.4
H -1.7 -1.5 -3.1
H -1.3 0.1 -2.7
H -3.0 -0.4 -2.8
H 0.9 0.5 3.0
H 3.0 2.2 1.9
H 2.7 1.5 0.3
H 0.7 2.9 2.0
H 0.3 2.2 0.5
H 1.4 3.6 0.6

Bond lengths, start to saddle to product (Å; atoms in order): C1-C4 3.05, 2.13, 1.56


C[C@@H](Br)[C@H](C)C(=O)F → Br.C=CC(C)C(=O)F (loss of hydrogen bromide)

Start (Å)
C -0.7 1.7 -0.7
C -1.0 0.4 0.0
Br -2.0 -0.8 -1.0
C 0.3 -0.2 0.5
C 1.3 -0.7 -0.6
C -0.0 -1.4 1.5
O -0.8 -1.3 2.3
F 0.7 -2.5 1.3
H -0.1 2.4 -0.1
H -1.7 2.2 -1.0
H -0.2 1.5 -1.7
H -1.6 0.6 0.9
H 0.8 0.5 1.1
H 2.2 -1.1 -0.2
H 0.8 -1.4 -1.2
H 1.6 0.2 -1.2

Saddle point (Å), 232 kJ/mol above the start
C -0.7 1.6 -0.8
C -0.8 0.7 0.2
Br -1.8 -1.2 -1.6
C 0.4 -0.1 0.7
C 1.5 -0.4 -0.3
C -0.2 -1.3 1.4
O -1.1 -1.3 2.1
F 0.5 -2.4 1.1
H 0.3 1.9 -1.2
H -1.5 2.4 -0.9
H -1.1 0.7 -1.5
H -1.7 0.6 0.8
H 0.8 0.5 1.5
H 2.3 -1.0 0.2
H 1.1 -0.9 -1.1
H 1.9 0.5 -0.7

Product (Å), 75 kJ/mol from the start
C -0.7 1.8 -0.7
C -0.5 1.1 0.5
Br -2.1 -1.4 -2.3
C 0.5 0.1 0.8
C 1.5 -0.2 -0.4
C -0.1 -1.2 1.2
O -1.2 -1.6 1.0
F 0.7 -2.0 1.9
H -0.0 1.6 -1.5
H -1.4 2.5 -0.8
H -2.0 -1.3 -0.9
H -1.2 1.3 1.3
H 1.1 0.4 1.7
H 2.2 -1.0 -0.0
H 0.9 -0.6 -1.2
H 2.0 0.7 -0.6

Bond lengths, start to saddle to product (Å; atoms in order): C1-H11 1.09, 1.24, 3.41; C2-Br3 1.96, 2.81, 4.12; Br3-H11 3.01, 1.98, 1.42